Computed reactions and their energies (electronic energies, gas phase; products apart; closed-shell steps only; from a machine-learned potential, ±2 kJ/mol)

S=[C:2](C1=C([NH2:1])CCPC1)[F:3] → S=[C:2]=C1CPCCC1=[NH:1].[FH:3] (loss of hydrogen fluoride): broken N1–H4, C2–F3; formed F3–H4; reaction energy 120 kJ/mol

N[C:1]1=C(C(F)=[S:2])CP[CH2:3]C1 → N[C@@:1]12C[C@@H:3]1PC/C2=C(\F)[SH:2] (rearrangement): broken C3–H4; formed C1–C3, S2–H4; reaction energy 134 kJ/mol


C=[N:1][O:2][CH2:3][NH:4]C → C=[NH+:1][O-:2].C[N:4]=[CH2:3] (fragmentation): broken O2–C3, N4–H5; formed N1–H5; reaction energy 118 kJ/mol

C[NH:4][CH2:3][O:2]N=[CH2:1] → C[N:4]=[CH2:3].N([CH3:1])=[O:2] (fragmentation): broken O2–C3, N4–H5; formed C1–H5; reaction energy 127 kJ/mol

C=[N:1][O:2][CH2:3]NC → C=[NH:1].CN[CH:3]=[O:2] (fragmentation): broken N1–O2, C3–H4; formed N1–H4; reaction energy -132 kJ/mol


COc1nocc/c1=[N:3]/[CH2:2][CH3:1] → COc1noccc1=[NH:3].[CH2:1]=[CH2:2] (loss of ethylene): broken C1–H4, C2–N3; formed N3–H4; reaction energy 70 kJ/mol